Computed barriers for different R in [R]C=C with isoprene ([4+2] cycloaddition) (gas phase, electronic energies; relative to separate molecules; lowest routes found)

R = trimethylsilyl: C=CC(=C)C.C=C[Si](C)(C)C → CC1=CCC([Si](C)(C)C)CC1

R,barrier / kJ/mol,reaction energy / kJ/mol
trimethylsilyl,93 ± 3,-176 ± 3
vinyl,96 ± 2,-167 ± 2
chloromethyl,98 ± 3,-191 ± 3
fluoromethyl,99 ± 3,-191 ± 3
methylthio,104 ± 3,-178 ± 3
trifluoromethoxy,105 ± 4,-196 ± 4
isopropyl,110 ± 2,-179 ± 2
methoxy,111 ± 2,-171 ± 2